Calculated relative energies of isomers, kcal/mol (gas phase, electronic energies; best shapes found; machine-learned potential)

isomer,energy
C/C(S)=C1\CC1C=N,0.0
C/C(S)=C1\C\C1=C\N,8.1 ± 0.6
CC(=S)C1=C(CN)C1,15.0 ± 0.6

---

isomer,energy
CC1=NC(C)SC1,0.0
C/C=N/C(C)=C\S,21.6 ± 0.5
C/C=N\C1(C)CS1,23.2 ± 0.5
C=C(C)/N=C/CS,23.6 ± 0.5
C/C=N\C(C)=C\S,24.0 ± 0.5
C=C/N=C(/C)CS,24.6 ± 0.5
C=CNC(=C)CS,27.2 ± 0.5

---

isomer,energy
O=NC1=CCN=C1,0.0
C=N/C=C/C#[N+][O-],12.9 ± 2.1
C=NC1C=C1N=O,62.1 ± 2.1

---

isomer,energy
C[C@@]12C=C[C@@H](CC1)C2,0.0
C=C1C=CC(CC)C1,4.2 ± 0.3
CC1=C[C@@H]2C[C@@H]2CC1,8.6 ± 0.3
C[C@]12CCC=C[C@H]1C2,8.8 ± 0.3
C=CC1(C)CC=CC1,9.2 ± 0.3
CCC1C=C=C(C)C1,65.5 ± 2.0

---

isomer,energy
CP1OC(=O)C1(C)C=C=N,0.0
CP1OC(=O)C1(C)C#CN,11.4 ± 0.7
C=POC(=O)C(C)=C=CN,17.1 ± 0.7
C=PC(C)(C#CN)C(=O)O,30.6 ± 0.7
C=PO/C(O)=C(\C)C#CN,37.7 ± 0.7

---

isomer,energy
CC1=C(SN)CC(S)O1,0.0
C=C(SN)C(S)C(C)=O,3.1 ± 0.6
CC1=C(SN)COC1S,5.0 ± 0.6
C=C(SN)C(C)(S)C=O,8.2 ± 0.6
C=C(SN)C(C)(O)C=S,14.7 ± 0.6
C=C(SN)C(=C)C(O)S,16.6 ± 0.7
C=C(SN)[C@@]1(C)O[C@@H]1S,26.8 ± 0.6

---

isomer,energy
CCNC=S,0.0
NCCC=S,15.3 ± 0.3
SC1CCN1,23.4 ± 0.3

---

isomer,energy
C/C=C1/C=NOC1(N)CC,0.0
CCC(=N)[C@@H]1C=NO[C@@H]1C,5.5 ± 0.7
C/C=C(/C=N/O)C(=N)CC,14.6 ± 0.7
C/C=C1/C=[N+]([O-])C1(N)CC,24.5 ± 0.7
C/C=C(/CN=O)C(=N)CC,33.1 ± 0.7

---

isomer,energy
O[C@@]12CCPC[C@H]1OC=NC2,0.0
C1C[C@@]23CN[C@@H](O[C@@H]2CP1)O3,5.0 ± 0.8
O=C/N=C/C1(O)CCPCC1,9.4 ± 0.8
C=NCOC1CPCCC1=O,24.1 ± 0.8

---

isomer,energy
C#C[C@@](C)(N)[C@H]1C=CC(C)=N1,0.0
C#CC(C)(N)C#CCC(C)=N,34.9 ± 0.8
C=C1NC1(C)C#CCC(C)=N,37.0 ± 0.8